Calculated relative energies of isomers, kcal/mol (electronic energies, gas phase; best shapes found; ±0.7 kcal/mol)

| isomer | energy |
|---|---|
| C/C=C(/CC)COC(N)=O | 0.0 |
| C=CC(CC)(CO)C(N)=O | 7.8 |
| C=CC(CC)(CO)C(=N)O | 21.3 |
| C=C[C@@]1(CC)CO[C@@]1(N)O | 33.3 |